Computed reactant, transition state and product (gas phase, electronic energies; machine-learned potential, ±1.5 kJ/mol)

CC/C=C\C=C\OC → CC[C@@H]1C=C[C@@H]1OC (ring closure (ring of 4))

20
reactant, positions in Å
C 1.886 -2.317 -1.110
C 0.965 -1.104 -1.197
C 1.648 0.126 -0.686
C 1.150 1.055 0.144
C -0.212 1.131 0.680
C -1.300 0.929 -0.077
O -2.594 0.987 0.307
C -2.821 1.279 1.672
H 1.402 -3.214 -1.495
H 2.796 -2.153 -1.688
H 2.178 -2.505 -0.077
H 0.663 -0.960 -2.238
H 0.050 -1.282 -0.630
H 2.682 0.245 -0.995
H 1.825 1.835 0.475
H -0.316 1.420 1.717
H -1.225 0.707 -1.132
H -3.897 1.280 1.807
H -2.367 0.522 2.312
H -2.418 2.260 1.930

20
transition state, 170 kJ/mol above the reactant
C 1.459 -2.211 -0.481
C 0.453 -1.066 -0.568
C 1.145 0.270 -0.703
C 1.389 1.140 0.403
C 0.156 1.613 0.779
C -0.618 1.427 -0.405
O -1.923 1.060 -0.452
C -2.489 0.607 0.769
H 0.955 -3.174 -0.407
H 2.098 -2.233 -1.365
H 2.102 -2.093 0.391
H -0.212 -1.235 -1.420
H -0.172 -1.061 0.325
H 1.859 0.274 -1.531
H 2.360 1.476 0.749
H -0.185 2.024 1.721
H -0.349 1.955 -1.304
H -3.390 0.059 0.510
H -1.796 -0.044 1.302
H -2.748 1.451 1.407

20
product, +59 kJ/mol relative to the reactant
C 1.549 -2.076 -0.568
C 0.333 -1.159 -0.575
C 0.724 0.305 -0.628
C 1.246 0.947 0.643
C 0.204 1.778 0.794
C -0.453 1.343 -0.502
O -1.772 0.847 -0.514
C -2.333 0.552 0.747
H 1.253 -3.123 -0.517
H 2.147 -1.939 -1.470
H 2.190 -1.870 0.290
H -0.302 -1.380 -1.435
H -0.271 -1.345 0.314
H 1.358 0.482 -1.503
H 2.169 0.824 1.192
H -0.036 2.544 1.517
H -0.409 2.102 -1.284
H -3.290 0.077 0.553
H -1.713 -0.128 1.334
H -2.500 1.460 1.331

Changing bonds at start, saddle and product (Å; atoms numbered as listed): C3–C6 3.11, 2.13, 1.57